Computed reactions and barriers (gas phase, electronic energies; relative to the pair in contact; products in contact; ±1.1 kJ/mol)

COC#[C-:1].C[OH:2]>>CO/[C-]=[CH:1]/[O:2]C
broken H3-O2; formed C1-H3, C1-O2
Ea = 121 kJ/mol, ΔE = -10 kJ/mol

COC#[C-:1].[CH3:2][OH:3]>>COC#[C:1][CH3:2].[OH-:3]
broken C2-O3; formed C1-C2
Ea = 342 kJ/mol, ΔE = +3 kJ/mol